Calculated reactions (gas phase, electronic energies; closed-shell steps only; machine-learned potential)

Reactant: O=S(=O)([O-])OCC1CO1
Product: O=S1(=O)OCC([O-])CO1
Barrier: 28 ± 1 kcal/mol

Reactant: O=S(=O)([O-])OCC1CO1
Product: O=S(=O)(O)O/C=C/C[O-]
Barrier: 52 ± 1 kcal/mol

Reactant: O=S(=O)([O-])OCC1CO1
Product: O=S(=O)([O-])O/C=C/CO
Barrier: 60 ± 1 kcal/mol

---

Reactant: CCSC(C)(Cl)SC
Product: C=C(SC)SCC.Cl
Barrier: 26 ± 1 kcal/mol

Reactant: CCSC(C)(Cl)SC
Product: C=C.CSC(C)(S)Cl
Barrier: 73 ± 1 kcal/mol

Reactant: CCSC(C)(Cl)SC
Product: CCSC(C)=S.CCl
Barrier: 76 ± 1 kcal/mol

Reactant: CCSC(C)(Cl)SC
Product: CCSSC(C)(C)Cl
Barrier: 78 ± 1 kcal/mol

Reactant: CCSC(C)(Cl)SC
Product: CCC(C)(Cl)SSC
Barrier: 79 ± 2 kcal/mol

---

Reactant: CC/C(=C/C=N/C)CO
Product: CCC(/C=C\NC)=C\O
Barrier: 34 ± 1 kcal/mol

Reactant: CC/C(=C/C=N/C)CO
Product: CCC(/C=C\NC)=C/O
Barrier: 34 ± 1 kcal/mol

Reactant: CC/C(=C/C=N/C)CO
Product: CCC(=C=CNC)CO
Barrier: 71 ± 1 kcal/mol

Reactant: CC/C(=C/C=N/C)CO
Product: C=O.CC/C=C/C=N/C
Barrier: 77 ± 2 kcal/mol

Reactant: CC/C(=C/C=N/C)CO
Product: C=C(C=C=NC)CC.O
Barrier: 85 ± 1 kcal/mol

---

Reactant: CC1(Br)C/C1=N\N
Product: Br.CC1=C(N=N)C1
Barrier: 45 ± 1 kcal/mol

Reactant: CC1(Br)C/C1=N\N
Product: CC(C)(Br)C#[N+][NH-]
Barrier: 57 ± 1 kcal/mol

---

Reactant: CP(C)C(C#N)CB(O)O
Product: CP(C)C1CB(O)OC1=N
Barrier: 62 ± 1 kcal/mol

Reactant: CP(C)C(C#N)CB(O)O
Product: CP(C)C1C/C1=N\B(O)O
Barrier: 63 ± 1 kcal/mol

Reactant: CP(C)C(C#N)CB(O)O
Product: CP(C)OB(O)CCC#N
Barrier: 84 ± 1 kcal/mol

Reactant: CP(C)C(C#N)CB(O)O
Product: CP(C)C(=C=N)CB(O)O
Barrier: 90 ± 1 kcal/mol

Reactant: CP(C)C(C#N)CB(O)O
Product: CP(C)/C=C\B(O)O.[C-]#[NH+]
Barrier: 92 ± 1 kcal/mol

Reactant: CP(C)C(C#N)CB(O)O
Product: [C-]#[N+]C(CP(C)C)B(O)O
Barrier: 100 ± 1 kcal/mol

---

Reactant: C=CC/C(=C\F)C(C)=O
Product: C=C1OC(C)C/C1=C\F
Barrier: 57 ± 1 kcal/mol

Reactant: C=CC/C(=C\F)C(C)=O
Product: C=C1OCCC/C1=C\F
Barrier: 66 ± 1 kcal/mol

Reactant: C=CC/C(=C\F)C(C)=O
Product: C=CC/C(=C\F)C(=C)O
Barrier: 67 ± 1 kcal/mol

Reactant: C=CC/C(=C\F)C(C)=O
Product: C#C.C=C(CF)C(C)=O
Barrier: 73 ± 1 kcal/mol

Reactant: C=CC/C(=C\F)C(C)=O
Product: CC1=C2C[C@H](C[C@@H]2F)O1
Barrier: 77 ± 1 kcal/mol

---

Reactant: N#CC#CSC(N)N
Product: N#CC#C[S-].NC=[NH2+]
Barrier: 3 ± 1 kcal/mol

Reactant: N#CC#CSC(N)N
Product: N#CC#CS.N=CN
Barrier: 53 ± 1 kcal/mol

---

Reactant: N#CC(CO)CC1CCC1
Product: C=O.N=C=CCC1CCC1
Barrier: 54 ± 1 kcal/mol

Reactant: N#CC(CO)CC1CCC1
Product: C=C(C#N)CC1CCC1.O
Barrier: 66 ± 1 kcal/mol

Reactant: N#CC(CO)CC1CCC1
Product: C=C.C=CCC(C#N)CO
Barrier: 73 ± 2 kcal/mol

Reactant: N#CC(CO)CC1CCC1
Product: C=O.N#CCCC1CCC1
Barrier: 95 ± 1 kcal/mol

Reactant: N#CC(CO)CC1CCC1
Product: O/C=C\CC1CCC1.[C-]#[NH+]
Barrier: 96 ± 1 kcal/mol

---

Reactant: C/C=C1\C[C@H]2[C@@H](O)N12
Product: CCC1=NC(C=O)C1
Barrier: 26 ± 1 kcal/mol

Reactant: C/C=C1\C[C@H]2[C@@H](O)N12
Product: C/C=C1\CCN1C=O
Barrier: 70 ± 1 kcal/mol

---

Reactant: N#CC(Br)COC(F)(F)F
Product: C=C(Br)C#N.OC(F)(F)F
Barrier: 69 ± 1 kcal/mol

Reactant: N#CC(Br)COC(F)(F)F
Product: N#CC(Br)CF.O=C(F)F
Barrier: 80 ± 1 kcal/mol

Reactant: N#CC(Br)COC(F)(F)F
Product: N#CCC(Br)OC(F)(F)F
Barrier: 81 ± 1 kcal/mol

---

Reactant: C=C(C)C(C)(Cl)C(=O)N=S
Product: C/C(Cl)=C(/C)CSN=C=O
Barrier: 10 ± 2 kcal/mol

Reactant: C=C(C)C(C)(Cl)C(=O)N=S
Product: C=C(C)C(=C)Cl.O=C=NS
Barrier: 24 ± 2 kcal/mol

Reactant: C=C(C)C(C)(Cl)C(=O)N=S
Product: C=C(C)C(C)(Cl)C12N=S1O2
Barrier: 28 ± 2 kcal/mol

Reactant: C=C(C)C(C)(Cl)C(=O)N=S
Product: C=C(C)C(=C)C(=O)N=S.Cl
Barrier: 58 ± 2 kcal/mol

---

Reactant: CC#CC(CC)CF
Product: C=C.CC=C=CCF
Barrier: 63 ± 1 kcal/mol

Reactant: CC#CC(CC)CF
Product: C=C(C#CC)CC.F
Barrier: 63 ± 1 kcal/mol